[R]C1CCCC1=O: calculated barriers for 16 substituents R (electronic energies, gas phase; closed-shell steps only; lowest routes found)

R = allyl: C=CCC1CCCC1=O → C=CC/C=C/CCC=O

R,barrier / kJ/mol,reaction energy / kJ/mol
isopropenyl,368 ± 2,75 ± 2
carboxymethyl,381 ± 2,102 ± 2
formyl,358 ± 2,81 ± 1
trifluoromethyl,380 ± 3,92 ± 3
fluoromethyl,375 ± 3,97 ± 2
methoxymethyl,375 ± 2,101 ± 2
chloro,378 ± 2,90 ± 2
phenyl,369 ± 2,80 ± 2
difluoromethyl,384 ± 3,97 ± 3
trimethylsilyl,378 ± 3,102 ± 3
bromo,381 ± 2,97 ± 2
H,379 ± 1,97 ± 1
allyl,373 ± 2,97 ± 2
acetamido,367 ± 3,91 ± 3
2-hydroxyethyl,379 ± 2,107 ± 2
ethyl,373 ± 2,96 ± 1